Retro-[4+2] cycloaddition, calculated reaction energy and barrier (gas phase, no zero-point energy; products apart; closed-shell steps only)

(reaction energy, barrier; kJ/mol)
SC1=C=CCOO1 → C#CC(=O)S.C=O: -264 ± 2, 2 ± 2
O=C1ONC2=NC12 → N=C1C=N1.O=C=O: -272 ± 2, 68 ± 2
CC1C2=C1OC(=O)OC2 → C=C1C(=O)C1C.O=C=O: -129 ± 2, 70 ± 2
O=C1O[C@@]2(O)C=C(F)[C@@H]1CO2 → O=C=O.OC1=CC(F)=CCO1: -15 ± 3, 89 ± 3
O=C1S[C@@]2(F)C[C@@H]1C=N2 → FC1=NC=CC1.O=C=S: -9 ± 3, 114 ± 3
CC1CC=CN(C)O1 → C=C/C=N/C.CC=O: -38 ± 2, 115 ± 2
ClC1=C=C(CCBr)CN=C1 → C#N.C=C(C#CCl)CCBr: 22 ± 3, 149 ± 3
N[C@@H]1C[C@H]([SiH3])SC(Br)=N1 → C=C[SiH3].N/C=N/C(=S)Br: 122 ± 3, 183 ± 3
O=COC1=CCCCO1 → C=C.C=CC(=O)OC=O: 92 ± 2, 194 ± 2
C=CN1C=C(CC)NN=C1C → C=C/N=C/C(=N)CC.CC#N: -9 ± 3, 194 ± 3
CC1(O)OC(=O)N=CC1=S → CC(=O)O.O=C=NC=C=S: 44 ± 3, 198 ± 3
OCC1CON=CO1 → C=CCO.O=CN=O: 178 ± 9, 276 ± 3